Calculated reactions, lowest barriers found (electronic energies, gas phase; reactants and products apart; closed-shell steps only; from a machine-learned potential)

reactant: NC(S)/C(Cl)=C/SC#CO
product: [NH3+]C([S-])/C(Cl)=C/SC#CO
reaction energy: 17.6 ± 0.7 kcal/mol
barrier: 29.4 ± 0.7 kcal/mol

reactant: NC(S)/C(Cl)=C/SC#CO
product: N=C/C(Cl)=C/SC#CO.S
reaction energy: 12.8 ± 0.7 kcal/mol
barrier: 35.8 ± 0.7 kcal/mol

reactant: NC(S)/C(Cl)=C/SC#CO
product: N[C@H]1S[C@]1(Cl)CSC#CO
reaction energy: -3.8 ± 0.7 kcal/mol
barrier: 57.9 ± 2.1 kcal/mol

reactant: NC(S)/C(Cl)=C/SC#CO
product: NC(S)/C(Cl)=C/[S+]=C=C[O-]
reaction energy: 10.7 ± 0.7 kcal/mol
barrier: 58.4 ± 0.7 kcal/mol

reactant: NC(S)/C(Cl)=C/SC#CO
product: Cl.NC(S)=C=CSC#CO
reaction energy: 27.9 ± 0.7 kcal/mol
barrier: 73.0 ± 0.7 kcal/mol

* * *

reactant: CC1C(=O)N1[SiH3]
product: C/C=N/[SiH3].[C-]#[O+]
reaction energy: -8.9 ± 0.4 kcal/mol
barrier: 34.5 ± 0.4 kcal/mol

reactant: CC1C(=O)N1[SiH3]
product: C/C=N\[SiH3].[C-]#[O+]
reaction energy: -6.1 ± 0.4 kcal/mol
barrier: 35.2 ± 0.4 kcal/mol

reactant: CC1C(=O)N1[SiH3]
product: CC1N=C1O[SiH3]
reaction energy: 4.0 ± 0.4 kcal/mol
barrier: 38.0 ± 0.4 kcal/mol

reactant: CC1C(=O)N1[SiH3]
product: C=C/C(O)=N/[SiH3]
reaction energy: -15.0 ± 0.4 kcal/mol
barrier: 52.1 ± 0.4 kcal/mol

* * *

reactant: C1CC2NN=C12.C=CC(C)C=C
product: C=C[C@H](C)[C@@H](C)N1NC2=C1CC2
reaction energy: 2.7 ± 0.8 kcal/mol
barrier: 56.5 ± 0.9 kcal/mol

* * *

reactant: C[C@H](NO)[C@](C)(Cl)SN
product: C[C@H]([NH2+][O-])[C@](C)(Cl)SN
reaction energy: 18.3 ± 0.6 kcal/mol
barrier: 48.7 ± 0.6 kcal/mol

reactant: C[C@H](NO)[C@](C)(Cl)SN
product: CC(=N)C(C)(Cl)SN.O
reaction energy: -27.0 ± 0.6 kcal/mol
barrier: 63.2 ± 0.6 kcal/mol